Calculated barriers (gas phase, electronic energies; closed-shell steps only; from a machine-learned potential)

C=C1CC1(O)Br

| product | barrier (kJ/mol) | kind |
|---|---|---|
| Br.C=C1CC1=O | 161 ± 2 | loss of hydrogen bromide |
| C=C(C)C(=O)Br | 169 ± 9 |  |
| C=C(O)C(=C)Br | 198 ± 2 |  |
| Br.C=C1C=C1O | 220 ± 2 | loss of hydrogen bromide |

C=C(C#N)OC

| product | barrier (kJ/mol) | kind |
|---|---|---|
| C=C=C=N.C=O | 316 ± 2 | loss of formaldehyde |
| C#CC#N.CO | 332 ± 2 | loss of methanol |
| C=[O+][C-](C)C#N | 341 ± 9 | [1,4] hydrogen shift |
| C=C1[C]NCO1 | 349 ± 2 |  |
| C=C1OCC1=N | 421 ± 2 |  |
| COC1=CC1=N | 474 ± 2 |  |

CC(=S)C(C)C(O)=S

| product | barrier (kJ/mol) | kind |
|---|---|---|
| C/C=C(\C)S.O=C=S | 111 ± 2 |  |
| CC(=S)C(C)C(=O)S | 122 ± 2 | [1,3] hydrogen shift |
| C=C1S[C@@](O)(S)[C@@H]1C | 202 ± 3 |  |
| C=C(S)C(C)C(O)=S | 251 ± 2 | [1,3] hydrogen shift |
| C[C@@H]1C(=O)SS[C@@H]1C | 282 ± 9 |  |
| C=C1SS[C@@H](O)[C@H]1C | 292 ± 3 |  |